Calculated relative energies of isomers, kJ/mol (gas phase, electronic energies; best shapes found; from a machine-learned potential, ±2 kJ/mol)

N#C/C(Cl)=C(\S)CBr  0
N#CC(=S)C(Cl)CBr  6
N#C[C@]1(Cl)S[C@H]1CBr  16
C=CC(Cl)(C#N)SBr  32
N#CC(S)(Cl)/C=C/Br  45
N#C[C-](Cl)/[S+]=C\CBr  138
N#C[C-]1C(CBr)[S+]1Cl  159